[R][SiH2]Cl with boron trifluoride: computed barriers against R (electronic energies, gas phase; reactants and products apart; lowest routes found; ±2 kJ/mol)

R = cyano: FB(F)F.N#C[SiH2]Cl → FB(F)Cl.N#C[SiH2]F

| R | barrier (kJ/mol) | reaction energy (kJ/mol) |
|---|---|---|
| hydroxy | 95 | 20 |
| trifluoromethoxy | 105 | 13 |
| benzyl | 107 | 29 |
| fluoro | 107 | 15 |
| methoxymethyl | 109 | 30 |
| chloro | 114 | 21 |
| cyano | 114 | 25 |